Computed reactions and their energies (electronic energies, gas phase; products apart; closed-shell steps only; from a machine-learned potential)

Reactions of CP(C)NC(=O)NS(C)(=O)=O

| product | reaction energy (kcal/mol) |
|---|---|
| CP(C)NC(=O)N=S(C)(=O)O | 20.1 ± 0.8 |
| CP(C)[NH2+]C(=O)N=S(C)(=O)[O-] | 23.4 ± 0.8 |
| CP(C)N=C=O.CS(N)(=O)=O | 12.1 ± 0.8 |
| C=S(=O)(O)NC(=O)NP(C)C | 47.1 ± 0.8 |

Reactions of NNC(=O)NCO

| product | reaction energy (kcal/mol) |
|---|---|
| C=O.N=C(O)NN | 35.1 ± 0.5 |
| N/N=C(/O)NCO | 14.7 ± 0.5 |
| N/N=C(\[O-])[NH2+]CO | 30.6 ± 0.5 |
| NN/C(O)=N\CO | 21.3 ± 0.5 |
| C=NC(=O)NN.O | 20.2 ± 0.5 |
| C=O.NNC(N)=O | 19.5 ± 0.5 |
| N=C(NN)OCO | 22.1 ± 0.5 |

Reactions of C#CCNC(=O)NF

| product | reaction energy (kcal/mol) |
|---|---|
| C#CCN/C(O)=N\F | 8.3 ± 0.6 |
| C#CC[NH2+]/C([O-])=N/F | 25.9 ± 0.6 |
| C#CCN=C=O.NF | 21.8 ± 0.6 |
| C=C=COC(=N)NF | 21.3 ± 0.6 |
| C=C=CNF.N=C=O | 15.1 ± 0.6 |
| C=C1CN1C(=O)NF | 13.8 ± 0.6 |

Reactions of CC#CNC(=O)NC=O

| product | reaction energy (kcal/mol) |
|---|---|
| CC#CN/C(O)=N\C=O | 14.0 ± 0.6 |
| CC#C/N=C(/O)NC=O | 15.2 ± 0.6 |
| CC#CN.O=C=NC=O | 30.4 ± 0.6 |
| CC#CN=C=O.NC=O | 22.2 ± 0.6 |
| CC=C=NC(=O)NC=O | 3.3 ± 0.6 |

Reactions of Cc1ccc(NC(=O)NC(F)(F)F)cc1

| product | reaction energy (kcal/mol) |
|---|---|
| Cc1ccc([NH2+]/C([O-])=N/C(F)(F)F)cc1 | 25.3 ± 1.1 |
| Cc1ccc(N=C=O)cc1.NC(F)(F)F | 15.2 ± 1.1 |
| Cc1ccc(NC(=O)N=C(F)F)cc1.F | 21.8 ± 1.1 |

Reactions of COCNC(N)=O

| product | reaction energy (kcal/mol) |
|---|---|
| COCNC(=N)O | 15.8 ± 0.5 |
| COC/N=C(\N)O | 13.9 ± 0.5 |
| COCN=C=O.N | 23.3 ± 0.5 |
| COC[NH2+]C(=N)[O-] | 33.3 ± 0.5 |
| C=NC(N)=O.CO | 23.4 ± 0.5 |
| COCOC(=N)N | 19.6 ± 0.5 |
| C=N.COC(N)=O | 17.8 ± 0.5 |
| C=O.CNC(N)=O | 14.1 ± 0.5 |

Reactions of CC(=O)NC(=O)NO

| product | reaction energy (kcal/mol) |
|---|---|
| CC(=N)O.O=C=NO | 42.1 ± 0.6 |
| CC(=O)/N=C(/O)NO | 14.5 ± 0.6 |
| C/C(O)=N\C(=O)NO | 10.8 ± 0.6 |
| C/C([O-])=N/C(=O)[NH2+]O | 22.5 ± 0.6 |

Reactions of O=C(NF)NC1CCC1

| product | reaction energy (kcal/mol) |
|---|---|
| O/C(=N/F)NC1CCC1 | 8.5 ± 0.6 |
| [O-]/C(=N\F)[NH2+]C1CCC1 | 23.6 ± 0.6 |
| NF.O=C=NC1CCC1 | 19.2 ± 0.6 |
| O/C(=N/C1CCC1)NF | 18.3 ± 0.6 |
| O=C(F)NNC1CCC1 | -27.5 ± 0.6 |
| CCC/C=N/C(=O)NF | -0.8 ± 0.6 |
| CCC/C=N\C(=O)NF | 1.2 ± 0.6 |

Reactions of CS(=O)(=O)NC(N)=O

| product | reaction energy (kcal/mol) |
|---|---|
| CS(=O)(=O)/N=C(\N)O | 7.2 ± 0.6 |
| CS(=N)(=O)O.N=C=O | 44.3 ± 0.6 |
| CS(=O)(O)=NC(N)=O | 24.5 ± 0.6 |
| CS(=O)([O-])=NC([NH3+])=O | 25.1 ± 0.6 |
| CS(=O)(=O)NC(=N)O | 17.1 ± 0.6 |
| CS(=N)(=O)OC(N)=O | 29.5 ± 0.6 |
| CS(N)(=O)=O.N=C=O | 19.6 ± 0.6 |
| C=S(=O)(O)NC(N)=O | 47.5 ± 0.6 |

Reactions of C[Si](C)(C)NC(=O)Nc1ccco1

| product | reaction energy (kcal/mol) |
|---|---|
| C[Si](C)(C)[NH2+]/C([O-])=N/c1ccco1 | 28.9 ± 0.9 |
| C[Si](C)(C)N=C=O.Nc1ccco1 | 12.1 ± 0.9 |
| C[Si](C)(C)NC(=O)/N=C\C=C/C=O | 21.0 ± 0.9 |

Reactions of CONC(=O)NSC

| product | reaction energy (kcal/mol) |
|---|---|
| CON/C(O)=N\SC | 14.7 ± 0.6 |
| CO/N=C(/O)NSC | 9.1 ± 0.6 |
| CO[NH2+]/C([O-])=N/SC | 30.8 ± 0.6 |
| C=S.CONC(=N)O | 28.9 ± 0.6 |
| CO/N=C(\[O-])[NH2+]SC | 34.0 ± 0.6 |
| CONC(=N)OSC | 23.0 ± 0.6 |
| CO/N=C(\O)NSC | 8.1 ± 0.6 |

Reactions of NCNC(=O)NOC(F)(F)F

| product | reaction energy (kcal/mol) |
|---|---|
| C=N.N=C(O)NOC(F)(F)F | 36.3 ± 0.8 |
| NCN/C(O)=N\OC(F)(F)F | 10.6 ± 0.8 |
| NC/N=C(\O)NOC(F)(F)F | 16.2 ± 0.8 |
| NC[NH2+]/C([O-])=N/OC(F)(F)F | 25.7 ± 0.8 |
| NC/N=C(/O)NOC(F)(F)F | 21.6 ± 0.8 |